Calculated reaction energies (electronic energies, gas phase; reactants and products apart; closed-shell steps only; ±3 kJ/mol)

reactant: CC(O[SiH3])[SH:1].CC/[CH:2]=[N:3]/SC
product: CC[CH2:2][N:3](SC)[S:1]C(C)O[SiH3]
bonds: broken S1–H4; formed S1–N3, H4–C2
reaction energy: -24 kJ/mol

reactant: CC(O[SiH3])[SH:1].CS/N=[CH:3]/[CH2:2]C
product: CS/N=[CH:3]/[S:1]C(C)O[SiH3].C[CH3:2]
bonds: broken S1–H4, C2–C3; formed S1–C3, H4–C2
reaction energy: +1 kJ/mol